Computed reactions, easiest found (gas phase, electronic energies; relative to separate molecules; products apart, ions in contact; closed-shell steps only; machine-learned potential)

N#CC(=O)SN1NO1

| product | reaction energy (kcal/mol) | barrier (kcal/mol) |
|---|---|---|
| N#CC(=O)S/N=[NH+]/[O-] | -41.8 ± 0.6 | 16.9 ± 2.1 |
| N#CC(O)=S.N1=NO1 | -7.0 ± 0.6 | 24.5 ± 0.6 |
| N#CC(=O)[S-].N1=[NH+]O1 | 39.9 ± 2.1 | 42.6 ± 2.1 |


CNC#CN.FP1CC1

| product | reaction energy (kcal/mol) | barrier (kcal/mol) |
|---|---|---|
| CNC1([C]N)CCP1F | -16.0 ± 0.7 | 26.5 ± 0.7 |
| CN[C][C@H](N)[C@@H]1CP1F | -18.7 ± 0.6 | 48.0 ± 0.7 |
| CN(C#CN)CCPF | -15.1 ± 0.6 | 60.6 ± 2.1 |


C[C@H]1N[C@H](S)[C@@H](N=O)O[C@@H]1Cl

| product | reaction energy (kcal/mol) | barrier (kcal/mol) |
|---|---|---|
| C[C@@H](NC=S)[C@@H](Cl)O/C=N/O | -16.4 ± 0.8 | 31.8 ± 0.8 |
| C[C@H]1[NH2+][C@H]([S-])[C@@H](N=O)O[C@@H]1Cl | 21.1 ± 0.8 | 32.1 ± 0.8 |
| C[C@@H](N[C]S)[C@@H](Cl)O/C=N\O | 19.8 ± 0.8 | 37.3 ± 0.8 |
| C[C@H]1N=C[C@@H](N=O)O[C@@H]1Cl.S | 15.6 ± 0.8 | 49.6 ± 0.8 |


CC[C@](O)(C[C@H](C)Cl)C(C)=N

| product | reaction energy (kcal/mol) | barrier (kcal/mol) |
|---|---|---|
| C/C(N)=C(\O)CC(C)Cl.C=C | 33.9 ± 0.8 | 67.1 ± 0.8 |
| C.CC[C@@](O)(C#N)C[C@H](C)Cl | 10.8 ± 0.8 | 108.1 ± 0.8 |


CCOC1CP1.NSN1C=CC1

| product | reaction energy (kcal/mol) | barrier (kcal/mol) |
|---|---|---|
| CCOC1CP1C1CN(SN)C1 | -29.8 ± 0.8 | 77.0 ± 0.8 |


C#CC1CC1=S.C=C=CC(=N)Cl

| product | reaction energy (kcal/mol) | barrier (kcal/mol) |
|---|---|---|
| C=C1C=C(Cl)NC=C1C1CC1=S | -79.3 ± 0.8 | 24.5 ± 0.9 |
| C=CC(C=C=C1CC1=S)C(=N)Cl | -31.0 ± 0.8 | 34.6 ± 0.8 |
| C=C(CC#CC(=N)Cl)C1CC1=S | -37.2 ± 0.8 | 34.8 ± 0.9 |


C=C1CSC[C@H](OC)[Si@H]1C=O

| product | reaction energy (kcal/mol) | barrier (kcal/mol) |
|---|---|---|
| CO[C@H]1CSC=C2C[C@H](O)[Si@@H]21 | 10.3 ± 0.8 | 55.2 ± 0.8 |
| C=C1CSCC([OH+]C)/[Si]1=C\[O-] | 53.6 ± 0.8 | 56.5 ± 0.8 |
| C=C1CSCC(OC)/[Si]1=C\O | 21.4 ± 0.8 | 62.2 ± 0.8 |


CNOC(=O)C(=S)Cl

| product | reaction energy (kcal/mol) | barrier (kcal/mol) |
|---|---|---|
| C=N.O=C(O)C(=S)Cl | -20.5 ± 0.6 | 40.7 ± 0.6 |
| NCOC(=O)C(=S)Cl | -40.2 ± 0.6 | 61.5 ± 0.6 |
| CNOC12O[S+]1[C-]2Cl | 45.5 ± 0.6 | 63.6 ± 2.1 |